Calculated reactions, lowest barriers found (gas phase, electronic energies; reactants and products apart; closed-shell steps only; machine-learned potential)

CCC1COCC(C(=O)O)=N1

| product | barrier (kcal/mol) | reaction energy (kcal/mol) | kind |
|---|---|---|---|
| CCC1COCC(C(=O)[O-])=[NH+]1 | 16.9 ± 0.8 | 13.8 ± 0.8 | [1,4] hydrogen shift |
| C=C.O=C(O)C1COCC=N1 | 65.3 ± 0.8 | 34.0 ± 0.8 | loss of ethylene |
| CCC1=[NH+]/C(=C(/[O-])O)COC1 | 67.3 ± 0.8 | 20.2 ± 0.8 | [1,2] hydrogen shift |
| CCC(C)/N=C(\C=O)C(=O)O | 97.5 ± 2.2 | 10.1 ± 0.8 |  |

[BH3-]O/C(Cc1ccncc1)=[O+]\C

| product | barrier (kcal/mol) | reaction energy (kcal/mol) | kind |
|---|---|---|---|
| BOC(=O)Cc1ccncc1.C | 53.3 ± 0.9 | -31.4 ± 0.8 | loss of methane |

C/C(CCS)=C(\N)CO

| product | barrier (kcal/mol) | reaction energy (kcal/mol) | kind |
|---|---|---|---|
| C=S.CC(C)=C(N)CO | 72.8 ± 2.1 | 28.6 ± 0.6 |  |
| C/C(CCS)=C(\[NH3+])[CH-]O | 80.6 ± 0.6 | 63.8 ± 0.6 | [1,3] hydrogen shift |
| C=C(N)C(=C)CCS.O | 86.1 ± 0.6 | 10.7 ± 0.6 | loss of water |
| C/C(=C\N)CCS.C=O | 105.3 ± 0.6 | 20.4 ± 0.6 | loss of formaldehyde |

C=C=C(C)/C(C)=N/CF

| product | barrier (kcal/mol) | reaction energy (kcal/mol) | kind |
|---|---|---|---|
| C=C1C(C)=C(C)N1CF | 34.5 ± 0.6 | 0.2 ± 0.7 | ring closure (ring of 4) |
| C#C/C(C)=C(/C)NCF | 46.9 ± 0.6 | 0.2 ± 0.6 | [1,5] hydrogen shift |
| C=C=C(C)C(=C)N=C.F | 55.1 ± 0.7 | 18.6 ± 0.6 | loss of hydrogen fluoride |
| CC1=C(C)C1(C)/N=C\F | 60.8 ± 0.6 | 11.6 ± 0.7 |  |

C=C(F)C#CC.CC1(Br)C=NC1

| product | barrier (kcal/mol) | reaction energy (kcal/mol) | kind |
|---|---|---|---|
| CC1=C=C(F)CN2C[C@](C)(Br)[C@H]12 | 26.5 ± 0.8 | -14.6 ± 0.8 | [4+2] cycloaddition |
| C=C=C(C(=C)F)[C@H]1NC[C@]1(C)Br | 29.0 ± 0.9 | -22.2 ± 0.9 | addition |
| CC1=C=C(F)CN2C[C@](C)(Br)[C@@H]12 | 34.8 ± 0.9 | -13.6 ± 0.8 | [4+2] cycloaddition |

C/N=C(\C)BO.S/C(Cl)=C1\CO1

| product | barrier (kcal/mol) | reaction energy (kcal/mol) | kind |
|---|---|---|---|
| C/[NH+]=C(\C)[BH-](O)C1(C(=S)Cl)CO1 | -2.5 ± 0.8 | -29.3 ± 0.8 | addition |